Lowest calculated barriers found (gas phase, no zero-point energy; reactants and products apart; closed-shell steps only; machine-learned potential)

From C=C(CN)[C@@H](CP)[C@@H](C)O
* C=CC(CP)C(=C)CN.O, activation energy 72.8 ± 0.7 kcal/mol   ΔE = +16.4 ± 0.7 kcal/mol  (loss of water)
* C[C@@H](O)[C@@H]1CP[C@@]1(C)CN, activation energy 75.3 ± 0.7 kcal/mol   ΔE = -6.5 ± 0.7 kcal/mol
* C=C(CN)CCP.CC=O, activation energy 90.7 ± 0.7 kcal/mol   ΔE = +13.8 ± 0.7 kcal/mol  (loss of acetaldehyde)
* NC[C@@H]1CC[C@@H](O)[C@@H]1CP, activation energy 104.8 ± 0.7 kcal/mol   ΔE = -12.3 ± 0.7 kcal/mol
* C=C[C@@H](CP)[C@@H](C)O.C=N, activation energy 107.8 ± 0.7 kcal/mol   ΔE = +23.8 ± 0.7 kcal/mol


From CN(C=N)C1(C=C=S)CO1
* CN1C=[NH+]C([S-])=CC12CO2, activation energy 6.5 ± 0.7 kcal/mol   ΔE = -15.6 ± 0.7 kcal/mol  (ring closure (ring of 6))
* CN(C=N)C(=C=C=S)CO, activation energy 31.6 ± 0.8 kcal/mol   ΔE = -12.0 ± 0.7 kcal/mol


From CCC(=C=S)C(C)(C)PC
* CCC1(C=S)P(C)C1(C)C, activation energy 33.1 ± 2.1 kcal/mol   ΔE = -4.6 ± 0.7 kcal/mol
* C=C(C)PC.CCC#CS, activation energy 55.2 ± 0.7 kcal/mol   ΔE = +37.4 ± 0.7 kcal/mol


From CN(O)C=C=C=NO
* CN([O-])C=C=C=[NH+]O, activation energy 29.9 ± 0.6 kcal/mol   ΔE = +1.9 ± 0.6 kcal/mol  ([1,6] hydrogen shift)


From CCN=C=S.O=S1NC=NO1
* C/C=N/C(=S)C1NOS(=O)N1, activation energy 45.4 ± 0.8 kcal/mol   ΔE = +4.7 ± 0.8 kcal/mol  (addition)
* CC/N=C/SN1C=NS(=O)O1, activation energy 63.7 ± 0.8 kcal/mol   ΔE = +14.6 ± 0.8 kcal/mol  (addition)


From BN(CC)C(=C=O)C1CCC1
* BN(CC)/C(C=O)=C/CC=C, activation energy 56.6 ± 2.2 kcal/mol   ΔE = -8.6 ± 0.8 kcal/mol
* B/N=C\C.OC#CC1CCC1, activation energy 79.8 ± 0.8 kcal/mol   ΔE = +48.0 ± 0.8 kcal/mol
* B/N=C(/C(=O)CC)C1CCC1, activation energy 80.7 ± 0.8 kcal/mol   ΔE = -14.7 ± 0.8 kcal/mol  ([1,3] shift of a group)


From CSc1csnc1C.NC1=C2CC12S
* CS[C@@]1([C@@]2(N)C3=C[C@]32S)CSN=C1C, activation energy 42.9 ± 1.0 kcal/mol   ΔE = +6.7 ± 1.0 kcal/mol  (addition)
* CSC1=CSN[C@@]1(C)NC1=C2C[C@]21S, activation energy 47.2 ± 1.0 kcal/mol   ΔE = +15.0 ± 1.0 kcal/mol  (addition)
* CS[C@@H]1C(C)=NS[C@H]1S[C@]12CC1=C2N, activation energy 47.9 ± 2.2 kcal/mol   ΔE = -1.2 ± 1.0 kcal/mol  (addition)


From CC=C=C(C)Cl.C[C@@H]1OC[C@H]1Cl
* C/C(Cl)=C1\[C@@H](C)[C@H](Cl)CO[C@@H]1C, activation energy 58.1 ± 0.8 kcal/mol   ΔE = -54.7 ± 0.8 kcal/mol
* C/C(Cl)=C1/CO[C@@H](C)[C@H](Cl)[C@@H]1C, activation energy 66.0 ± 0.9 kcal/mol   ΔE = -58.9 ± 0.8 kcal/mol
* C/C(Cl)=C1/[C@H](C)OC[C@@H](Cl)[C@H]1C, activation energy 71.4 ± 2.2 kcal/mol   ΔE = -55.2 ± 0.8 kcal/mol


From C/C=N/C(F)C(C)(C)F
* C/C=N/C(F)=C(C)C.F, activation energy 64.3 ± 0.6 kcal/mol   ΔE = +13.6 ± 0.6 kcal/mol  (loss of hydrogen fluoride)
* C=C(C)F.CC/N=C\F, activation energy 65.8 ± 0.6 kcal/mol   ΔE = +27.6 ± 0.6 kcal/mol
* C=C(C)F.CC/N=C/F, activation energy 67.1 ± 0.6 kcal/mol   ΔE = +29.6 ± 0.6 kcal/mol
* C=CNC(F)C(C)(C)F, activation energy 71.1 ± 0.6 kcal/mol   ΔE = +3.5 ± 0.6 kcal/mol  ([1,3] hydrogen shift)


From CC/C(O)=C/CC(=O)OC
* CCC1=CCC(=O)O1.CO, activation energy 48.1 ± 0.4 kcal/mol   ΔE = +14.2 ± 0.4 kcal/mol  (loss of methanol)
* CCC(=O)CCC(=O)OC, activation energy 63.1 ± 0.4 kcal/mol   ΔE = -9.4 ± 0.4 kcal/mol  ([1,3] hydrogen shift)
* C=CC(=O)CC.COC=O, activation energy 64.8 ± 0.5 kcal/mol   ΔE = +21.9 ± 0.4 kcal/mol
* CC/C(O)=C/C=C(\O)OC, activation energy 78.0 ± 0.4 kcal/mol   ΔE = +24.8 ± 0.4 kcal/mol  ([1,3] hydrogen shift)


From C/N=N/CC(C)(N)OC
* C=NNC.COC(C)=N, activation energy 46.2 ± 0.6 kcal/mol   ΔE = +10.7 ± 0.6 kcal/mol
* C/N=N/CC(C)=N.CO, activation energy 54.3 ± 0.6 kcal/mol   ΔE = +15.8 ± 0.6 kcal/mol  (loss of methanol)
* COC(C)=N.[CH2-]/[NH+]=N/C, activation energy 58.8 ± 0.6 kcal/mol   ΔE = +32.9 ± 0.6 kcal/mol
* C=C(N)C/N=N/C.CO, activation energy 59.1 ± 0.7 kcal/mol   ΔE = +18.4 ± 0.6 kcal/mol  (loss of methanol)
* C/N=N/C=C(\C)OC.N, activation energy 64.5 ± 0.6 kcal/mol   ΔE = +11.7 ± 0.6 kcal/mol  (loss of ammonia)
* C=NNCC(C)(N)OC, activation energy 66.7 ± 0.6 kcal/mol   ΔE = +0.8 ± 0.6 kcal/mol  ([1,3] hydrogen shift)
* CN/N=C/C(C)(N)OC, activation energy 67.1 ± 0.6 kcal/mol   ΔE = +0.5 ± 0.6 kcal/mol  ([1,3] hydrogen shift)
* C.C/N=N/CC(=N)OC, activation energy 97.8 ± 0.6 kcal/mol   ΔE = +9.1 ± 0.6 kcal/mol  (loss of methane)


From C=CCO/C=C\c1ccc(C)cc1
* C=CCC(C=O)c1ccc(C)cc1, activation energy 32.4 ± 0.5 kcal/mol   ΔE = -15.4 ± 0.5 kcal/mol  ([3,3] sigmatropic shift)